Calculated reactions, lowest barriers found (gas phase, electronic energies; reactants and products apart; machine-learned potential, ±0.8 kcal/mol)

reaction, barrier, reaction energy (kcal/mol)
CC12C=C1C2.CCCN(C)Cl>>CCCN(C)C1(Cl)C=C(C)C1,13,-95
CC12C=C1C2.CCCN(C)Cl>>CC1=CC(CCCN(C)Cl)C1,36,-69
CO/C=N/OC(=O)CCC(=O)O>>CO/C=N/OC1(O)CCC(=O)O1,46,6
CO/C=N/OC(=O)CCC(=O)O>>COC#N.O=C(O)CCC(=O)O,50,-19
CO/C=N/OC(=O)CCC(=O)O>>CO/C=N/O.O=C1CCC(=O)O1,51,14
CO/C=N/OC(=O)CCC(=O)O>>CO/C=N/OC(=O)CC=C(O)O,75,22
CO/C=N/OC(=O)CCC(=O)O>>CCC(=O)O/N=C/OC.O=C=O,77,-4
CO/C=N/OC(=O)CCC(=O)O>>CCC(=O)OC(=O)O/N=C/OC,101,10
COC1=CC1(C)O>>CO[C]/C=C(\C)O,23,-1
COC1=CC1(C)O>>CO[C]/C=C(/C)O,29,-2
COC1=CC1(C)O>>COC1=C(C)C1O,52,0
COC1=CC1(C)O>>C=C(OC)C(C)=O,64,-45
O=CCC(=O)O/N=C/C1CO1>>N#CC1CO1.O=CCC(=O)O,37,-31